Easiest reactions found, calculated (electronic energies, gas phase; products apart; closed-shell steps only; machine-learned potential)

CC1CCC(O)=CS1

| product | reaction energy (kcal/mol) | barrier (kcal/mol) | kind |
|---|---|---|---|
| C=C(O)C=S.C=CC | +37.0 ± 0.6 | 56.5 ± 0.6 | retro-[4+2] cycloaddition |
| C=CCCC(O)C=S | +24.9 ± 0.6 | 65.2 ± 0.6 |  |
| C/C=C/C/C(O)=C\S | +19.9 ± 0.6 | 71.8 ± 2.1 |  |
| C=C(O)CCC(C)=S | +15.2 ± 0.6 | 81.2 ± 2.1 |  |
| C/C=C\CC(O)C=S | +23.7 ± 0.6 | 81.9 ± 0.6 |  |
| CC1CC=C=CS1.O | +52.8 ± 0.6 | 88.2 ± 0.6 | loss of water |
| CCC(C)SC=C=O | +14.0 ± 0.6 | 94.2 ± 0.6 |  |

---

C#C[C@@H](OC)[C@@H](C)F

| product | reaction energy (kcal/mol) | barrier (kcal/mol) | kind |
|---|---|---|---|
| C=C=CC(C)F.C=O | +7.7 ± 0.6 | 48.4 ± 0.6 | loss of formaldehyde |
| C#C/C(=C\C)OC.F | +8.8 ± 0.6 | 61.8 ± 0.6 | loss of hydrogen fluoride |
| C=C=COC.C=CF | +26.1 ± 0.6 | 62.6 ± 0.6 |  |
| C#CC(C=C)OC.F | +17.4 ± 0.6 | 65.5 ± 0.6 | loss of hydrogen fluoride |
| C#C/C=C(\C)F.CO | +10.7 ± 0.6 | 76.2 ± 0.6 | loss of methanol |